Computed reactions and their energies (electronic energies, gas phase; products apart; ±0.6 kcal/mol)

C=CC(CC)/N=C/CC
→ C/C=C/CC.CCC#N: energy change -2 kcal/mol
→ C/C=C\CC.CCC#N: energy change -1 kcal/mol
→ C/C=C/N=C/CC.C=C: energy change 22 kcal/mol  (loss of ethylene)
→ CCC1=NC(CC)CC1: energy change -24 kcal/mol
→ C=CC(CC)N/C=C/C: energy change 5 kcal/mol  ([1,3] hydrogen shift)
→ C/C=C(CC)/N=C/CC: energy change -4 kcal/mol  ([1,3] hydrogen shift)
→ CC/C=N/[C@H]1CC[C@@H]1C: energy change 2 kcal/mol


C=C(Cl)CSC
→ C=C(C)Cl.C=S: energy change 25 kcal/mol
→ C=C=CSC.Cl: energy change 29 kcal/mol  (loss of hydrogen chloride)
→ C#CCSC.Cl: energy change 32 kcal/mol  (loss of hydrogen chloride)
→ CS/C=C(/C)Cl: energy change -3 kcal/mol  ([1,3] hydrogen shift)
→ CSC1(Cl)CC1: energy change 8 kcal/mol


N[C@H]1[C@H]2O[C@@H](F)N[C@@H]1O2
→ F.N[C@H]1[C@H]2OC=N[C@@H]1O2: energy change 10 kcal/mol  (loss of hydrogen fluoride)
→ N[C@@H]1C=N[C@H](F)O[C@H]1O: energy change -14 kcal/mol